Calculated barriers (gas phase, electronic energies; machine-learned potential)

CC(CO[C:2](=C=O)CF)[NH2:1] → C[C@H]1CO[C@:2]([C-]=O)(CF)[NH2+:1]1 (ring closure (ring of 5)): formed N1–C2; barrier 38.1 ± 0.8 kcal/mol

C[CH:1](N)CO[C:2](CF)=[C:3]=O → C[C@:1]1(N)CO[C@:2]1(CF)[CH:3]=O (rearrangement): broken C1–H4; formed C1–C2, C3–H4; barrier 38.6 ± 2.1 kcal/mol

CC(N)[CH2:1][O:2][C:3](=C=[O:4])CF → CC(N)[CH:1]=[O:2].FC[C:3]#C[OH:4] (fragmentation): broken C1–H5, O2–C3; formed O4–H5; barrier 70.1 ± 0.7 kcal/mol

O=C=C(CF)OC[CH:2]([CH3:1])[NH2:3] → O=C=C(CF)OC[CH:2]=[CH2:1].[NH3:3] (loss of ammonia): broken C1–H4, C2–N3; formed N3–H4; barrier 72.5 ± 0.7 kcal/mol

O=C=C(CF)OC[CH:2]([CH3:1])[NH2:3] → O=C=C(CF)OC[CH:2]=[NH:3].[CH4:1] (loss of methane): broken C1–C2, N3–H4; formed C1–H4; barrier 88.5 ± 2.1 kcal/mol

N#C[C:4]#C[CH2:3][S:2][CH3:1] → N#C[CH:4]=C=[CH2:3].[CH2:1]=[S:2] (fragmentation): broken C1–H5, S2–C3; formed C4–H5; barrier 45.8 ± 0.5 kcal/mol

C[S:1][CH2:2][C:3]#[C:4]C#N → C[S:1][C:3]1=[C:4](C#N)[CH2:2]1 (rearrangement): broken S1–C2; formed S1–C3, C2–C4; barrier 74.3 ± 2.1 kcal/mol